Isomers by computed energy, kcal/mol (gas phase, no zero-point energy; best shapes found; ±0.6 kcal/mol)

| isomer | energy |
|---|---|
| C=C(COC)SC=O | 0.0 |
| COCC(=S)CC=O | 1.8 |
| CO/C=C1\COCS1 | 5.7 |

---

| isomer | energy |
|---|---|
| SCC1=C(Br)CC=CN1 | 0.0 |
| SCC1=C(Br)CCC=N1 | 1.9 |
| SCC1=NCCC=C1Br | 2.7 |
| SCC1=C(Br)C=CCN1 | 4.8 |
| NC1CC=C(Br)/C1=C\S | 7.1 |
| NC1(CS)C=CC=C1Br | 7.3 |
| SC[C@]12N[C@H]1CC=C2Br | 17.5 |
| C=C/C(Br)=C(\C=N)CS | 18.9 |
| SC[C-]1[NH+]=CCC=C1Br | 25.0 |

---

| isomer | energy |
|---|---|
| CB1OC12CCC=CO2 | 0.0 |
| CB1O[C@]12C=CC[C@@H]2O | 0.2 |
| CB1O[C@H]2CC[C@@H]2C1=O | 9.6 |
| CB1O/C1=C\CCC=O | 13.3 |
| C=COC1(C=C)OB1C | 23.9 |

---

| isomer | energy |
|---|---|
| O=CCCC(=O)Cl | 0.0 |
| O=C(Cl)/C=C\CO | 13.2 |
| C/C=C(/Cl)OC=O | 14.2 |
| OC1CC=C(Cl)O1 | 14.8 |
| O=C(Cl)[C@H]1C[C@@H]1O | 16.4 |
| O=C(Cl)[C@H]1C[C@H]1O | 16.5 |
| O=CC/C=C(\O)Cl | 18.9 |

---

| isomer | energy |
|---|---|
| C=N/C=C(/F)CC#C[SiH3] | 0.0 |
| C=NC/C(F)=C/C#C[SiH3] | 0.9 |
| C=N/C=C(\F)CC#C[SiH3] | 1.2 |
| C=NCC(F)=C=C=C[SiH3] | 18.3 |
| C=NC/C(F)=C/C=C=[SiH2] | 22.4 |
| C=NCC(F)C=C=C=[SiH2] | 26.8 |

---

| isomer | energy |
|---|---|
| C=C=NC1(C)CCCS1 | 0.0 |
| C=C=NC(C)(S)CC=C | 19.3 |
| C=C=NC(=C)CCCS | 19.3 |
| C#C/N=C(/C)CCCS | 25.6 |

---

| isomer | energy |
|---|---|
| CSCCC/C(C)=N\N | 0.0 |
| C=C(CCCSC)NN | 10.6 |
| N[NH2+][C-]1CCCSCC1 | 64.3 |

---

| isomer | energy |
|---|---|
| CC1(C)CCCCC1C=O | 0.0 |
| CC1(C)CCCC=C1CO | 10.1 |
| C=CC(CO)C(C)(C)C=C | 33.7 |

---

| isomer | energy |
|---|---|
| CC(=O)OC(F)CF | 0.0 |
| CCOC(F)C(=O)F | 9.9 |
| C[C@@H]1O[C@H](F)[C@H](F)O1 | 10.4 |
| C=CO[C@H](F)[C@@H](O)F | 25.0 |

---

| isomer | energy |
|---|---|
| BC1C=CC(=S)C1=C | 0.0 |
| [BH2-]1[C@H]2C=CC3=[S+]C[C@@]132 | 15.2 |
| BC1C=C2CSC2=C1 | 16.1 |
| B1[C@H]2C=C[C@@H]3SC[C@]123 | 24.6 |